Computed reactant, transition state and product (gas phase, no zero-point energy; ±0.6 kcal/mol)

CCC(C)N(C)OC[SiH3] → CC/C(C)=N/C.CO[SiH3]

26
reactant, positions in Å
C -0.069 -0.517 2.533
C -0.940 -0.599 1.288
C -0.208 -1.093 0.043
C 0.243 -2.543 0.189
N 0.971 -0.266 -0.220
C 1.626 -0.578 -1.477
O 0.618 1.127 -0.208
C -0.269 1.555 -1.242
Si -0.732 3.325 -0.811
H 0.348 -1.489 2.798
H -0.653 -0.166 3.382
H 0.758 0.172 2.374
H -1.781 -1.276 1.459
H -1.366 0.385 1.086
H -0.908 -1.050 -0.806
H -0.583 -3.142 0.573
H 1.079 -2.617 0.884
H 0.547 -2.972 -0.763
H 0.935 -0.650 -2.328
H 2.367 0.193 -1.675
H 2.141 -1.530 -1.371
H -1.178 0.947 -1.279
H 0.205 1.505 -2.228
H 0.474 4.163 -0.694
H -1.596 3.850 -1.888
H -1.474 3.343 0.463

26
transition state, 37.8 kcal/mol above the reactant
C 0.030 -0.406 2.621
C -0.804 -0.484 1.349
C -0.033 -0.983 0.130
C 0.479 -2.414 0.324
N 1.063 -0.090 -0.165
C 1.729 -0.430 -1.399
O 0.073 1.358 -0.852
C -0.970 1.176 -1.737
Si -0.706 2.983 -0.813
H 0.373 -1.391 2.937
H -0.554 0.017 3.435
H 0.904 0.221 2.462
H -1.661 -1.146 1.501
H -1.206 0.504 1.122
H -0.722 -1.007 -0.736
H -0.334 -3.035 0.700
H 1.294 -2.443 1.044
H 0.827 -2.848 -0.611
H 1.024 -0.635 -2.219
H 2.397 0.379 -1.683
H 2.326 -1.331 -1.245
H -1.850 0.663 -1.348
H -0.693 0.962 -2.766
H 0.464 3.657 -0.212
H -1.098 3.883 -1.928
H -1.798 2.918 0.174

26
product, -52.2 kcal/mol relative to the reactant
C -0.214 -0.596 3.159
C -0.680 -0.349 1.726
C 0.383 -0.700 0.723
C 0.784 -2.151 0.623
N 0.898 0.238 0.028
C 1.939 -0.117 -0.924
O -0.411 1.397 -2.425
C -1.437 0.431 -2.505
Si -0.498 2.653 -1.375
H 0.051 -1.640 3.321
H -0.999 -0.338 3.868
H 0.661 0.014 3.385
H -1.569 -0.954 1.524
H -0.944 0.696 1.585
H -1.474 -0.168 -1.592
H 0.098 -2.788 1.178
H 1.788 -2.301 1.026
H 0.802 -2.478 -0.416
H 1.529 -0.703 -1.750
H 2.361 0.793 -1.342
H 2.742 -0.696 -0.459
H -2.416 0.891 -2.663
H -1.224 -0.222 -3.349
H 0.869 3.083 -1.052
H -1.208 3.776 -2.032
H -1.277 2.305 -0.171

Changing bonds at start, saddle and product (Å; atoms numbered as listed): C3–H15 1.10, 1.11, 3.01; N5–O7 1.44, 1.88, 3.01; C8–Si9 1.88, 2.05, 2.66; O7–Si9 2.65, 1.80, 1.64; C8–H15 2.72, 2.41, 1.09